Calculated relative energies of isomers, kcal/mol (electronic energies, gas phase; best shapes found; ±0.3 kcal/mol)

C1=CCN=C1 < C#CCN=C < C#C[CH-][NH+]=C
0.0, 40.9, 62.0